Lowest calculated barriers found (electronic energies, gas phase; products apart; closed-shell steps only; from a machine-learned potential)

product, reaction energy, barrier (kcal/mol)

# CC1=NOC1=O
CC#N.O=C=O	-69.5 ± 0.4	20.9 ± 0.4
CC(=C=O)N=O	15.0 ± 0.4	22.6 ± 0.4

* * *

# CC(=O)/C(N)=C1\NP1
CC(=O)C(=[NH2+])C(=N)[PH-]	18.2 ± 2.1	27.3 ± 2.1
C/C([O-])=C(/N)C1[NH+]=P1	17.4 ± 2.1	38.1 ± 0.6
CC(=O)C(N)=C=NP	-3.0 ± 0.6	69.6 ± 2.1

* * *

# BC/C=C(\C)O/C(C)=C/C
BCCC(C)=O.CC#CC	16.6 ± 0.7	59.8 ± 0.7
BC/C=C(\C)C(C)C(C)=O	-19.6 ± 0.7	72.3 ± 0.7

* * *

# N#CC(O)SCOCO
C=O.N#CC(O)SCO	16.7 ± 0.6	53.9 ± 0.6
N#CC=O.OCOCS	20.7 ± 0.6	56.0 ± 0.7

* * *

# CC#C[C@@H](C)[C@@H](O)OC
CC#CC(C)C=O.CO	16.0 ± 0.4	45.9 ± 0.4
CC=C=CC.COC=O	4.2 ± 0.4	46.1 ± 0.4
C/C=C1/O[C@@H](OC)[C@@H]1C	-4.3 ± 0.4	76.3 ± 0.5
CC#CCC.COC=O	2.1 ± 0.4	81.8 ± 0.4

* * *

# COC(=O)C(O)ON
COC(=O)C=O.NO	19.0 ± 0.6	47.2 ± 0.6
CO.NOC=O.[C-]#[O+]	18.4 ± 0.6	57.2 ± 0.6
CO[C@@]1(O)NO[C@H]1O	22.8 ± 0.6	58.8 ± 0.6
COC(=O)C(=O)O.N	-43.4 ± 0.6	65.3 ± 0.6

* * *

# CC#CC(C)(O)C=S
CC(O)=C=C(C)C=S	-6.6 ± 0.6	39.1 ± 0.6
CC#C[C@@]1(C)O[C@H]1S	10.6 ± 0.6	49.2 ± 0.6
CC1=C=C(C)C(O)S1	20.3 ± 2.1	50.0 ± 0.6
Cc1scc(O)c1C	-50.3 ± 0.6	51.2 ± 0.6
CC#CC(C)=O.[CH]S	63.0 ± 0.6	57.2 ± 0.6
C=C=C=C(C)C=S.O	15.8 ± 0.6	67.2 ± 0.6
C=C(C#CC)C=S.O	10.8 ± 0.6	69.5 ± 0.6
CC#CC(C)=C=S.O	11.8 ± 0.6	73.1 ± 0.6
C/C=C1/OC1(C)C=S	4.4 ± 0.6	77.8 ± 0.6
C.CC#CC(=O)C=S	12.3 ± 0.6	95.8 ± 0.6

* * *

# C=C=NNBC
CB=N.CC#N	-33.8 ± 0.4	36.4 ± 0.5
C/[BH-]=N/[N+]#CC	10.9 ± 0.4	62.7 ± 0.4
CC1=NNBC1	-36.2 ± 0.4	73.3 ± 0.6

* * *

# CC1CC(=O)SCC1=O
CC1CC(=O)SC=C1O	8.4 ± 0.6	67.3 ± 0.6
CC(C=C=O)C(=O)CS	28.1 ± 0.6	67.5 ± 0.7
CC1C=C(O)SCC1=O	15.8 ± 0.6	68.4 ± 0.6
CC(CC=O)C(=O)C=S	28.1 ± 0.6	72.4 ± 0.7
CC1=C(O)CSC(=O)C1	9.1 ± 0.6	72.9 ± 0.6
C=CC(=O)CSC(=C)O	38.9 ± 0.6	73.2 ± 0.6

* * *

# C=C(N=C(O)O)C1(C)CO1
C/C(=N\C(=O)O)C1(C)CO1	-11.5 ± 0.7	21.8 ± 0.7
CC12COC(O)(O)N=C1C2	18.9 ± 0.7	48.6 ± 0.7
CC1(C2=NC(O)(O)C2)CO1	15.9 ± 0.7	50.7 ± 0.7
C=C(CO)C(=C)N=C(O)O	-7.2 ± 0.7	65.5 ± 0.7

* * *

# NN1C=C(O)C2=C1C2O
NN1[C]/C(=C/O)C(O)=C1	-25.9 ± 0.6	2.3 ± 0.6
NN1CC(O)=C=C1C=O	-13.4 ± 0.6	42.2 ± 0.6
N[N+]1=C2[C@@H](C([O-])=C1)[C@H]2O	-7.9 ± 0.6	52.3 ± 0.7

* * *

# NOCC(F)C(=O)Br
O[C@@]1(Br)NOC[C@H]1F	-0.3 ± 0.6	37.5 ± 0.6
Br.NOCC(F)=C=O	41.1 ± 0.6	50.1 ± 0.7
[NH3+]O[CH-]C(F)C(=O)Br	61.4 ± 0.6	63.3 ± 0.6
NOC/C(F)=C(\O)Br	16.1 ± 0.6	78.7 ± 0.6